[1,3] hydrogen shift, calculated barrier (gas phase, no zero-point energy; closed-shell steps only)

(barrier; kJ/mol)
- CC(=N)OC(=O)CF → CC(=N)O/C(O)=C\F: 322 ± 2
- CC(=O)/[NH+]=C\CCN → C=C(O)/[NH+]=C\CCN: 321 ± 3
- CC(N)(S)C(=C=NN)CN → CC([NH3+])([S-])C(=C=NN)CN: 108 ± 3
- CN[C@H](N)[C@H]1CN1/C=C/O → CN[C@H](N)[C@H]1CN1CC=O: 253 ± 3
- CC[C@](C)(S)[C@H](C)C(C)=N → CCC(C)(S)/C(C)=C(\C)N: 285 ± 3
- N=CC(=O)C1NO1 → N=C/C(O)=C1/NO1: 320 ± 2
- C=C(N)C1CC1 → [CH-]=C([NH3+])C1CC1: 314 ± 2
- CC(=O)N/C=C/C1CC1 → CC(=O)/N=C/CC1CC1: 309 ± 3
- C=C(O)C1CC1 → CC(=O)C1CC1: 228 ± 1
- CS(=O)(=O)/C=C(\N)C1CC1 → CS(=O)(O)=C=C(N)C1CC1: 278 ± 3
- CC(=O)N/C=C(\Cl)C1CC1 → C/C(O)=N\C=C(/Cl)C1CC1: 195 ± 3
- C=C(C)C(C)(CO)/C(O)=C/C → C=C(C)C(C)(CO)C(=O)CC: 268 ± 2
- C/C=N/SC(C)O → C=CNSC(C)O: 280 ± 2
- SC/N=C1\CNCO1 → [S-]C/[NH+]=C1\CNCO1: 140 ± 2
- C=C(C1CC1)S(C)=O → C=C(C1CC1)[S+]([CH2-])O: 212 ± 2
- COCCC(C)=C=CO → COCC/C(C)=C\C=O: 201 ± 2
- NC(=O)/C(=C/c1ccc(Cl)cc1)C1CC1 → N=C(O)/C(=C/c1ccc(Cl)cc1)C1CC1: 188 ± 4
- COCC1(N)CCCO1 → CO[CH-]C1([NH3+])CCCO1: 321 ± 3
- CSN(C)C(C)(C)/C=C/N → CSN(C)C(C)(C)CC=N: 274 ± 3
- C=C1C[C@]2(F)[C@@H](S)[C@@H]2N1 → CC1=N[C@H]2[C@H](S)[C@@]2(F)C1: 271 ± 3
- CC[C@H]1C(=O)[C@@H](C)CC=C1O → CCC1=C(O)C(C)CC=C1O: 300 ± 2
- CCN(CC)CS → CC[NH+](CC)C[S-]: 114 ± 2
- C#C/C(=C\S(C)=O)C1CC1 → C#C/C(=C\[S+]([CH2-])O)C1CC1: 211 ± 3
- CC[C@H]1C(=O)[C@@H](C)CC=C1O → CC[C@@H]1C(=O)CC[C@H](C)C1=O: 256 ± 2
- CC#C/C=C/C=C/N → CC#C/C=C/CC=N: 278 ± 2